Isomers, calculated energies in eV (gas phase, electronic energies; best shapes found; from a machine-learned potential)

| isomer | energy |
|---|---|
| CCC(=C=CBr)[SiH2]C | 0.00 |
| CC[C@]12[SiH2]C[C@H]1[C@@H]2Br | 0.04 ± 0.02 |
| CC[C@H]1/C(=C\Br)[Si@@H]1C | 0.17 ± 0.02 |

| isomer | energy |
|---|---|
| CP(C)(=O)CC[N+](=O)[O-] | 0.00 |
| CP(C)(=O)CCON=O | 0.12 ± 0.03 |
| CP(C)(=O)C/C=[N+](\[O-])O | 0.44 ± 0.03 |
| CP(C)(=O)C/C=[N+](/[O-])O | 0.56 ± 0.03 |
| CP1(C)(O)CC=[N+]([O-])O1 | 0.94 ± 0.03 |

| isomer | energy |
|---|---|
| CC#CNNC(=O)CCl | 0.00 |
| CC#C[N-]/[NH+]=C(\O)CCl | 0.99 ± 0.09 |
| CC1=C=NNC1(O)CCl | 1.63 ± 0.09 |

| isomer | energy |
|---|---|
| CC(=O)C1=NCC=C1 | 0.00 |
| C#CC1=NCOC1C | 1.67 ± 0.02 |
| C=C=C(N=C)C(C)=O | 1.79 ± 0.02 |
| C#C/C(N=C)=C(/C)O | 1.86 ± 0.02 |
| C#CC(N=C)C(C)=O | 2.01 ± 0.02 |
| C=NC1=C=COC1C | 3.20 ± 0.02 |

| isomer | energy |
|---|---|
| CC(F)Cc1ccncc1 | 0.00 |
| FCCCc1ccncc1 | 0.17 ± 0.03 |
| F[C@H]1CCC2=CC=NC[C@@H]21 | 0.81 ± 0.03 |
| FCCCC1=C=CN=CC1 | 3.42 ± 0.03 |

| isomer | energy |
|---|---|
| CC(=O)ON=C=NBr | 0.00 |
| CC(=O)/C(N=O)=N\Br | 0.66 ± 0.02 |
| C=C(O)/C(N=O)=N\Br | 1.10 ± 0.02 |

| isomer | energy |
|---|---|
| COP(=O)(CCC(C)C)OC | 0.00 |
| CCC(C)CP(=O)(OC)OC | 0.05 ± 0.03 |
| COP1(O)(OC)CCC(C)C1 | 1.62 ± 0.03 |
| COP1(O)(CCC(C)C)CO1 | 2.14 ± 0.03 |
| COP1(O)(OC)CC1C(C)C | 2.65 ± 0.03 |

| isomer | energy |
|---|---|
| C=C1C[C@H](F)[C@H](Br)O1 | 0.00 |
| C=C1CC(F)(Br)CO1 | 0.03 ± 0.02 |
| C=C1OC[C@H](F)[C@@H]1Br | 0.17 ± 0.02 |
| C=CCC(F)(Br)C=O | 0.29 ± 0.02 |
| C=C=CC(F)(Br)CO | 1.11 ± 0.03 |
| CC1=[O+][CH-]C(F)(Br)C1 | 1.86 ± 0.03 |

| isomer | energy |
|---|---|
| O=C(Br)OCC=S | 0.00 |
| O=CCOC(=S)Br | 0.44 ± 0.02 |
| Br[C@]12OC[C@H](O1)S2 | 1.37 ± 0.02 |

| isomer | energy |
|---|---|
| C=C1[C@@H](C(C)=O)[C@H]1C | 0.00 |
| C/C=C1\[C@@H](C)[C@@H]1C=O | 0.09 ± 0.02 |
| C=CC1=C(CO)C1C | 1.16 ± 0.02 |
| C[C@H]1C2=C1[C@H](C)OC2 | 1.84 ± 0.02 |